Isomers by computed energy, eV (gas phase, electronic energies; best shapes found)

isomer,energy
CCO/C(C=O)=C(\C)CC,0.00
C/C=C(C)\C(=C/O)OCC,0.32 ± 0.02
C/C=C(C)/C(=C\O)OCC,0.37 ± 0.02
C=C(C)/C(=C\OC)OCC,0.94 ± 0.02

isomer,energy
N/C=C(/Cl)C(=O)S,0.00
N/C=C(/Cl)C(O)=S,0.16 ± 0.02
N=CC(Cl)C(=O)S,0.50 ± 0.02
N=C/C(Cl)=C(/O)S,0.73 ± 0.02

isomer,energy
CC1C=COCN1,0.00
C=NC(C)CC=O,0.17 ± 0.02
C=C/C=C\OCN,0.62 ± 0.02

isomer,energy
CC/C(CN(C)C)=N\C,0.00
C/C=C(/CN(C)C)NC,0.11 ± 0.03
C=CC(CN(C)C)NC,0.46 ± 0.03
CNC1(CN(C)C)CC1,0.68 ± 0.03

isomer,energy
N/C=N/C(=O)CF,0.00
NC/N=C(\F)C=O,0.82 ± 0.02
NCN1C(=O)C1F,1.68 ± 0.02

isomer,energy
CCCC(=O)COC,0.00
CCC(C=O)COC,0.18 ± 0.01
CC/C(=C\OC)CO,0.52 ± 0.01
CC/C(=C/OC)CO,0.56 ± 0.01
C/C=C(\CO)COC,0.68 ± 0.01
CCC1(COC)CO1,0.99 ± 0.01

isomer,energy
CN1CNSCC1N,0.00
CNC1(N)CNSC1,0.02 ± 0.03
C=NSCC(N)NC,0.62 ± 0.02

isomer,energy
CS[C@@]1(C)CN=C[C@@H](C=O)C1,0.00
CS[C@@]1(C)CN=C2OC[C@H]2C1,0.53 ± 0.03
CS[C@@]1(C)CN=C2OC[C@@H]2C1,0.54 ± 0.03
CSC1(C)CN=C=C(CO)C1,2.01 ± 0.03

isomer,energy
N=C(/N=C(\Cl)NS)OCl,0.00
N=C(Cl)N/C(=N/S)OCl,0.05 ± 0.03
N=C=NC(Cl)(NS)OCl,0.44 ± 0.03

isomer,energy
CNNC(C)(F)C(C)=O,0.00
C=C(O)C(C)(F)NNC,0.44 ± 0.03
CNN1[C@@](C)(O)[C@]1(C)F,1.07 ± 0.03